Lowest calculated barriers found (gas phase, no zero-point energy; relative to separate molecules; ±0.8 kcal/mol)

product, barrier, reaction energy (kcal/mol)

# NC1(Cl)OCO1.S=C(Cl)C1CC1
SC(Cl)(NC1(Cl)OCO1)C1CC1	31.4	-4.8